Addition, calculated barrier and reaction energy (electronic energies, gas phase; relative to separate molecules; closed-shell steps only; ±0.8 kcal/mol)

barrier, reaction energy in kcal/mol
- C=CCC(O)=S.O=C1PC1F → C=CC[C@@](O)(S)OC1=P[C@H]1F: 23, -7
- C=C(Br)C#CS.ClC1C=CCO1 → C=C(Br)C(=C=S)[C@@H]1CO[C@H](Cl)C1: 22, -40
- C=NC(F)CF.CSC1=CNC1 → C=N[C@@H](F)[C@@H](F)C1(SC)CNC1: 88, -24
- C=CC(O)(F)S.C[B-](=C=O)C=[NH2+] → C=CC(F)(S)OC(N)[BH-](C)C#[O+]: 31, -6
- C#CC(S)C=N.N=CBCCN → N=CC(S)/C=C/[BH-](C#[NH+])CCN: 20, -44
- C/N=C/CON.NC1C=N1 → CN[C@@H](CON)N[C@H]1C=N1: 53, -14